Computed reactions and their energies (gas phase, no zero-point energy; reactants and products apart; ±0.6 kcal/mol)

Reactant: C[BH-](C)C[N+]#N
Product: CBCC.N#N
Reaction energy: -55.4 kcal/mol

Reactant: C[BH-](C)C[N+]#N
Product: CB(C)C=[N+]=[N-].[H][H]
Reaction energy: -3.0 kcal/mol

Reactant: C[BH-](C)C[N+]#N
Product: CB(C)C[NH+]=[N-]
Reaction energy: +9.5 kcal/mol

Reactant: C[BH-](C)C[N+]#N
Product: C.CBC=[N+]=[N-]
Reaction energy: -9.1 kcal/mol


Reactant: NC1(N)CSC1(F)S
Product: NC(N)(CS)C(F)=S
Reaction energy: +1.0 kcal/mol

Reactant: NC1(N)CSC1(F)S
Product: F.NC1(N)CSC1=S
Reaction energy: +1.7 kcal/mol

Reactant: NC1(N)CSC1(F)S
Product: C=S.NC(N)=C(F)S
Reaction energy: +27.9 kcal/mol


Reactant: CC(=O)OCC(=O)O.S
Product: CC(=O)OCC(O)(O)S
Reaction energy: +3.0 kcal/mol

Reactant: CC(=O)OCC(=O)O.S
Product: CC(O)(S)OCC(=O)O
Reaction energy: +8.6 kcal/mol

Reactant: CC(=O)OCC(=O)O.S
Product: CC(=O)S.O=C(O)CO
Reaction energy: +7.5 kcal/mol

Reactant: CC(=O)OCC(=O)O.S
Product: CC(=O)OCC(=O)S.O
Reaction energy: +6.9 kcal/mol